Calculated reactions, lowest barriers found (gas phase, no zero-point energy; products apart; closed-shell steps only)

Start: CC(C=O)SCl

| product | barrier (kcal/mol) | reaction energy (kcal/mol) |
|---|---|---|
| CC=S.O=CCl | 56 ± 1 | +15 ± 1 |
| C=CC=O.SCl | 57 ± 1 | +26 ± 1 |
| CC(=S)C=O.Cl | 57 ± 1 | +10 ± 1 |
| C/C(=C/O)SCl | 62 ± 1 | +2 ± 1 |
| CC=C=O.SCl | 67 ± 2 | +26 ± 1 |
| C[C@@H]1O[C@@H]1SCl | 69 ± 1 | +22 ± 1 |
| C[C@@H]1SO[C@@H]1Cl | 80 ± 2 | +23 ± 1 |